Calculated reaction energies (electronic energies, gas phase; reactants and products apart; closed-shell steps only; ±0.6 kcal/mol)

reactant: C[C:1]1(Cl)[N:2]=C=C(Cl)[CH2:3][NH:4]1
product: C[C:1](Cl)=[NH:4].ClC(C#[N:2])=[CH2:3]
bonds: broken C1–N2, C3–N4
reaction energy: -26 kcal/mol

reactant: C[C:1]1([Cl:2])N=C=C(Cl)C[NH:3]1
product: C[C:1]1=[N:3]CC(Cl)=C=N1.[ClH:2]
bonds: broken C1–Cl2, N3–H4; formed Cl2–H4
reaction energy: 9 kcal/mol

reactant: C[C:1]1([Cl:2])N=[C:3]=C(Cl)CN1
product: C[C:1]1=N[C:3]([Cl:2])=C(Cl)CN1
bonds: broken C1–Cl2; formed Cl2–C3
reaction energy: -50 kcal/mol

reactant: C[C@@]12CC[C@:1]1([OH:2])[O:3]NC2
product: CC1(CN[OH:3])CC[C:1]1=[O:2]
bonds: broken C1–O3, O2–H4; formed O3–H4
reaction energy: 4 kcal/mol

reactant: C[C@@:1]12CC[C@:2]1(O)[O:3][NH:4]C2
product: C[C:1]1(CC[C:2](O)=[O:3])C[NH:4]1
bonds: broken C1–C2, O3–N4; formed C1–N4
reaction energy: -41 kcal/mol

reactant: C[C@]12CNO[C@@:2]1([OH:3])[CH2:1]C2
product: CC1(C[CH3:1])CNO[C:2]1=[O:3]
bonds: broken C1–C2, O3–H4; formed C1–H4
reaction energy: -23 kcal/mol

reactant: C[C@@:1]12CC[C@:2]1([OH:3])ONC2
product: C[CH:1]1CC[C:2](=[O:3])ONC1
bonds: broken C1–C2, O3–H4; formed C1–H4
reaction energy: -22 kcal/mol

reactant: CS/[C:1](C)=[N:2]/N.C[C@@H](N)[C@@H](F)[NH2:3]
product: CS[C@@:1](C)([NH:2]N)[NH:3][C@H](F)[C@@H](C)N
bonds: broken N3–H4; formed C1–N3, N2–H4
reaction energy: -4 kcal/mol